Computed reactions and barriers (gas phase, electronic energies; reactants and products apart; closed-shell steps only; machine-learned potential)

reactant: CN/C([CH3:3])=[N:4]/O.F[C:1]1=[CH:2]C(Cl)O1
product: CNC(=[CH2:3])[N:4](O)[C@:1]1(F)O[C@H](Cl)[CH2:2]1
bonds: broken C3–H5; formed C1–N4, C2–H5
barrier: 27.8 ± 0.8 kcal/mol
reaction energy: -21.7 ± 0.8 kcal/mol

reactant: CN/[C:3](C)=N/[OH:4].F[C:1]1=[CH:2]C(Cl)O1
product: CN[C@:3](C)(N=[O:4])[C@@:1]1(F)O[C@H](Cl)[CH2:2]1
bonds: broken O4–H5; formed C1–C3, C2–H5
barrier: 31.9 ± 0.9 kcal/mol
reaction energy: -18.1 ± 0.8 kcal/mol

reactant: CN/C(C)=N/[OH:3].F[C:1]1=[CH:2]C(Cl)O1
product: CN/C(C)=N/[O:3][C@@:1]1(F)O[C@H](Cl)[CH2:2]1
bonds: broken O3–H4; formed C1–O3, C2–H4
barrier: 38.0 ± 0.8 kcal/mol
reaction energy: -41.9 ± 0.8 kcal/mol

---

reactant: Br[C:1]1=N[CH2:2][CH2:3]C=[CH:4]O1
product: Br[C@@:1]1(N=[CH2:2])O[C@@H:4]1C=[CH2:3]
bonds: broken C2–C3; formed C1–C4
barrier: 51.0 ± 0.6 kcal/mol
reaction energy: 26.7 ± 0.6 kcal/mol

reactant: Br[C:1]1=NCC[CH:2]=C[O:3]1
product: Br[C:1]1=NCC[CH:2]1C=[O:3]
bonds: broken C1–O3; formed C1–C2
barrier: 56.7 ± 0.6 kcal/mol
reaction energy: -14.5 ± 0.6 kcal/mol

reactant: Br[C:1]1=[N:2]C[CH2:3]C=[CH:4]O1
product: Br[C@@:1]12O[C@@H:4]1C=[CH:3]C[NH:2]2
bonds: broken C3–H5; formed C1–C4, N2–H5
barrier: 64.4 ± 0.6 kcal/mol
reaction energy: 9.0 ± 0.6 kcal/mol

reactant: BrC1=N[CH2:1]CC=[CH:2][O:3]1
product: BrC(/N=[CH:1]\CC=[CH2:2])=[O:3]
bonds: broken C1–H4, C2–O3; formed C2–H4
barrier: 72.8 ± 0.6 kcal/mol
reaction energy: -7.2 ± 0.6 kcal/mol

reactant: BrC1=N[CH2:1]C[CH:2]=CO1
product: Br[C-]1N=[CH:1]C[CH2:2]C=[O+]1
bonds: broken C1–H3; formed C2–H3
barrier: 90.0 ± 2.1 kcal/mol
reaction energy: 44.0 ± 2.1 kcal/mol

---

reactant: C1[O:1][CH:2]1[NH2:3].C[S+]([CH2-:4])[CH3:5]
product: C([OH:1])[CH:2]=[NH:3].C[S+]([CH3:4])[CH2-:5]
bonds: broken O1–C2, N3–H6, C5–H7; formed O1–H7, H6–C4
barrier: 9.9 ± 0.6 kcal/mol
reaction energy: -13.4 ± 0.6 kcal/mol

reactant: C[S+](C)[CH2-:3].N[CH:2]1C[O:1]1
product: C[S+](C)[CH-:3][CH:2](N)C[OH:1]
bonds: broken O1–C2, C3–H4; formed O1–H4, C2–C3
barrier: 33.7 ± 0.6 kcal/mol
reaction energy: -33.2 ± 0.6 kcal/mol

---

reactant: C[n:1]1c[cH:2]c(=O)[s:3]1
product: C/[N:1]=C/[CH:2]1C(=O)[S:3]1
bonds: broken N1–S3; formed C2–S3
barrier: 57.9 ± 2.1 kcal/mol
reaction energy: 22.2 ± 0.5 kcal/mol

reactant: O=c1c[cH:3][n:2]([CH3:1])s1
product: [O-]C1=C[CH:3]([CH3:1])[N:2]=[S+]1
bonds: broken C1–N2; formed C1–C3
barrier: 60.8 ± 0.5 kcal/mol
reaction energy: 39.8 ± 2.1 kcal/mol

reactant: C[n:1]1c[cH:2]c(=O)[s:3]1
product: C/[N:1]=C\[CH:2]1C(=O)[S:3]1
bonds: broken N1–S3; formed C2–S3
barrier: 70.4 ± 2.1 kcal/mol
reaction energy: 26.3 ± 0.5 kcal/mol

reactant: O=c1cc[n:2]([CH3:1])[s:3]1
product: [O-]c1cc[n:2][s+:3]1[CH3:1]
bonds: broken C1–N2; formed C1–S3
barrier: 71.8 ± 0.5 kcal/mol
reaction energy: 20.8 ± 0.5 kcal/mol

reactant: Cn1c[cH:1]c(=[O:2])s1
product: CN1C=[C:1]=C([OH:2])S1
bonds: broken C1–H3; formed O2–H3
barrier: 75.1 ± 0.5 kcal/mol
reaction energy: 48.3 ± 0.5 kcal/mol

reactant: c1c[n:2]([CH3:1])[s:4]c1=[O:3]
product: C(=C/[N:2]=[CH2:1])/C([OH:3])=[S:4]
bonds: broken C1–H5, N2–S4; formed O3–H5
barrier: 89.5 ± 0.5 kcal/mol
reaction energy: 14.2 ± 0.5 kcal/mol

---

reactant: C/C([CH2:3][CH2:2][CH3:1])=[CH:4]\[SiH3]
product: CC(=[CH2:3])[CH2:4][SiH3].[CH2:1]=[CH2:2]
bonds: broken C1–H5, C2–C3; formed C4–H5
barrier: 59.3 ± 0.5 kcal/mol
reaction energy: 26.1 ± 0.5 kcal/mol

reactant: C[CH2:1]C/[C:2](C)=[CH:3]/[SiH3]
product: C[C@H:1]1C[C@:2]1(C)[CH2:3][SiH3]
bonds: broken C1–H4; formed C1–C2, C3–H4
barrier: 81.6 ± 2.1 kcal/mol
reaction energy: 7.5 ± 0.5 kcal/mol

reactant: C/[C:2](CC[CH3:1])=[CH:3]\[SiH3]
product: C[C@@H:2]1CC[CH2:1][C@H:3]1[SiH3]
bonds: broken C1–H4; formed C1–C3, C2–H4
barrier: 105.7 ± 0.5 kcal/mol
reaction energy: -12.0 ± 0.5 kcal/mol

reactant: CCC/[C:1]([CH3:2])=[CH:3]/[SiH3]
product: CCC[C:1]#[C:3][SiH3].[CH4:2]
bonds: broken C1–C2, C3–H4; formed C2–H4
barrier: 111.5 ± 0.5 kcal/mol
reaction energy: 23.6 ± 0.5 kcal/mol

---

reactant: NC1=[C:1]=N[CH:2]=C(P[SiH3])[S:3][NH:4]1
product: NC([C:1]1=N[CH:2]1C(P[SiH3])=[S:3])=[NH:4]
bonds: broken S3–N4; formed C1–C2
barrier: 23.9 ± 0.7 kcal/mol
reaction energy: -20.9 ± 0.7 kcal/mol

reactant: N[C:1]1=C=NC=C([PH:2][SiH3])SN1
product: N[CH:1]1C#[N+][CH-]/C(=[P:2]/[SiH3])SN1
bonds: broken P2–H3; formed C1–H3
barrier: 50.1 ± 0.7 kcal/mol
reaction energy: 6.3 ± 0.7 kcal/mol

reactant: NC1=[C:1]=N[CH:2]=[C:3](P[SiH3])S[NH:4]1
product: NC1=[N:4]S[C@H:3](P[SiH3])[C@@H:2]2N=[C:1]12
bonds: broken N4–H5; formed C1–C2, C3–H5
barrier: 54.2 ± 0.7 kcal/mol
reaction energy: -9.8 ± 0.7 kcal/mol

reactant: [SiH3]PC1=[CH:3][N:2]=C=C([NH2:1])NS1
product: [SiH3]PC(SNC(C#[N:2])=[NH:1])=[CH2:3]
bonds: broken N1–H4, N2–C3; formed C3–H4
barrier: 57.6 ± 0.7 kcal/mol
reaction energy: -36.5 ± 0.7 kcal/mol

reactant: [SiH3]P[C:2]1=CN=C=C([NH2:1])NS1
product: [SiH3]P[CH:2]1C=N[C]C(=[NH:1])NS1
bonds: broken N1–H3; formed C2–H3
barrier: 63.7 ± 0.7 kcal/mol
reaction energy: 9.6 ± 0.7 kcal/mol

---

reactant: N#C[C@@]1(O)[C@@H:1]2C[CH2:2][C@H:3]12
product: N#CC1(O)[CH2:1]C[CH:2]=[CH:3]1
bonds: broken C1–C3, C2–H4; formed C1–H4
barrier: 67.5 ± 2.1 kcal/mol
reaction energy: -29.4 ± 0.6 kcal/mol

---

reactant: C/C(=C/CN)[CH:1]([F:2])[CH2:3][SiH3]
product: CC(=C/CN)/[CH:1]=[CH:3]/[SiH3].[FH:2]
bonds: broken C1–F2, C3–H4; formed F2–H4
barrier: 57.7 ± 0.6 kcal/mol
reaction energy: 9.0 ± 0.6 kcal/mol

reactant: FC(C[SiH3])/C(=C\[CH2:2][NH2:3])[CH3:1]
product: FC(C[SiH3])C(C=[CH2:2])=[CH2:1].[NH3:3]
bonds: broken C1–H4, C2–N3; formed N3–H4
barrier: 78.8 ± 0.6 kcal/mol
reaction energy: 12.4 ± 0.6 kcal/mol

reactant: C/[C:1](C(F)C[SiH3])=[CH:2]/C[NH2:3]
product: C[C@H:1]([C@H](F)C[SiH3])[C@H:2]1C[NH:3]1
bonds: broken N3–H4; formed C1–H4, C2–N3
barrier: 81.7 ± 0.6 kcal/mol
reaction energy: 9.1 ± 0.6 kcal/mol

---

reactant: NCC[C:1]1=C([NH2:2])OCCC1
product: NCC[CH:1]1CCCOC1=[NH:2]
bonds: broken N2–H3; formed C1–H3
barrier: 42.6 ± 0.7 kcal/mol
reaction energy: -4.5 ± 0.7 kcal/mol

reactant: NCCC1=C(N)[O:1][CH2:2][CH2:3][CH2:4]1
product: NCCC(C(N)=[O:1])=[CH2:4].[CH2:2]=[CH2:3]
bonds: broken O1–C2, C3–C4
barrier: 47.2 ± 0.7 kcal/mol
reaction energy: 14.3 ± 0.7 kcal/mol

---

reactant: NC(C1=C([NH2:2])CCC(=O)S1)=[O:1]
product: N/C(=C1\SC(=O)CCC1=[NH:2])[OH:1]
bonds: broken N2–H3; formed O1–H3
barrier: 11.7 ± 0.8 kcal/mol
reaction energy: 11.2 ± 0.8 kcal/mol

reactant: O=C1CCC([NH2:4])=[C:3](C([NH2:1])=[O:2])S1
product: O=C1CCC(=[NH:4])[CH:3](C(=[NH:1])[OH:2])S1
bonds: broken N1–H5, N4–H6; formed O2–H6, C3–H5
barrier: 68.0 ± 0.8 kcal/mol
reaction energy: 22.6 ± 0.8 kcal/mol

reactant: NC(=O)C1=C(N)C[CH2:1]C(=[O:2])S1
product: NC(=O)C1=C(N)C[CH:1]=C([OH:2])S1
bonds: broken C1–H3; formed O2–H3
barrier: 68.5 ± 0.8 kcal/mol
reaction energy: 16.5 ± 0.8 kcal/mol

reactant: NC(=O)C1=C(N)[CH2:1]C[C:2](=O)[S:3]1
product: NC(=O)C(/C(N)=[CH:1]\C[CH:2]=O)=[S:3]
bonds: broken C1–H4, C2–S3; formed C2–H4
barrier: 76.7 ± 0.8 kcal/mol
reaction energy: 37.8 ± 0.8 kcal/mol

---

reactant: C1C[C:3](=[CH2:2])P1.O=NC#[C:1]F
product: [O-][N+]#C[C@:1]1(F)[CH2:2][C@@:3]12CCP2
bonds: formed C1–C2, C1–C3
barrier: 10.1 ± 0.7 kcal/mol
reaction energy: -65.9 ± 0.7 kcal/mol

reactant: C=C1CC[PH:2]1.O=NC#[C:1]F
product: C=C1CC[P:2]1[CH:1](F)C#[N+][O-]
bonds: broken P2–H3; formed C1–P2, C1–H3
barrier: 16.6 ± 2.1 kcal/mol
reaction energy: -73.7 ± 0.7 kcal/mol

reactant: C1PC(=[CH2:3])[CH2:4]1.FC#C[N:2]=[O:1]
product: FC#C[NH:2][O:1][CH2:3]C1=[CH:4]CP1
bonds: broken C4–H5; formed O1–C3, N2–H5
barrier: 24.7 ± 0.8 kcal/mol
reaction energy: -22.2 ± 0.7 kcal/mol

---

reactant: C/[N+](S[O-:4])=[C:1](\C)[C:2](F)=[O:3]
product: CN1S[O:4][C@:2]2(F)[C@@:1]1(C)[O:3]2
bonds: formed C1–O3, C2–O4
barrier: 22.1 ± 0.7 kcal/mol
reaction energy: 21.5 ± 0.7 kcal/mol

reactant: C/C(C(=O)F)=[N+:2](/S[O-:1])[CH3:3]
product: C/C(C(=O)F)=[N:2]/S[O:1][CH3:3]
bonds: broken N2–C3; formed O1–C3
barrier: 53.5 ± 0.7 kcal/mol
reaction energy: -9.9 ± 0.6 kcal/mol